Computed reactions, easiest found (gas phase, electronic energies; products apart; closed-shell steps only; ±4 kJ/mol)

reactant: COCC(NC(C)(C)C)C(=O)O
product: C=C(NC(C)(C)C)C(=O)O.CO
reaction energy: 41 kJ/mol
barrier: 249 kJ/mol

reactant: COCC(NC(C)(C)C)C(=O)O
product: CC(C)(C)NC1COCC1=O.O
reaction energy: 59 kJ/mol
barrier: 351 kJ/mol

reactant: COCC(NC(C)(C)C)C(=O)O
product: C.COCC(N=C(C)C)C(=O)O
reaction energy: 56 kJ/mol
barrier: 432 kJ/mol

reactant: COCC(NC(C)(C)C)C(=O)O
product: COC(C)(NC(C)(C)C)C(=O)O
reaction energy: -1 kJ/mol
barrier: 432 kJ/mol